Ring closure (ring of 4), calculated (gas phase, electronic energies; closed-shell steps only; ±0.02 eV)

(barrier, reaction energy; eV)
C/[S+]=C/C=C/O → C[S+]1C=CC1O: 0.93, 0.83
CNC(C)N=C=S → CC1N=C([S-])[NH+]1C: 1.26, 1.23
C=C(CC)C(F)=C=N → CCC1=C(F)C(=N)C1: 1.30, -0.46
C/C=C(N)/C(C)=C/S → CC1=C(N)[C@H](C)[C@H]1S: 1.60, 0.22
C=N/C(Cl)=C(/CC)CCN → CCC1(CCN)CN=C1Cl: 1.94, 0.14
C=C([SiH3])/C=C(\Br)C(C)O → C[C@H](O)[C@@]1(Br)C=C([SiH3])C1: 2.06, 0.09
C=C(CCl)/N=C\F → FC1CC(CCl)=N1: 2.16, 0.27
C/C=C/[NH+]=C(/C)O → C[C@H]1C=[NH+][C@@]1(C)O: 2.21, 0.80
COC(N)C#CC(C)C → COC1[C-]=C(C(C)C)[NH2+]1: 2.46, 2.38
C=C(C(C)=O)C(N)N → CC1=C(C(N)N)CO1: 2.51, 1.17